Calculated reactions, lowest barriers found (gas phase, no zero-point energy; products apart; from a machine-learned potential, ±0.7 kcal/mol)

reactant: C/C=C(/C)C(=N)OC#CF
product: C/C=C(/C)C#N.O=C=CF
reaction energy: -31.8 kcal/mol
barrier: 17.4 kcal/mol

reactant: C/C=C(/C)C(=N)OC#CF
product: C/C=C(/C)C(=O)NC#CF
reaction energy: -23.3 kcal/mol
barrier: 39.2 kcal/mol